Computed barriers and reaction energies (electronic energies, gas phase; products apart; closed-shell steps only)

C[B-](=[NH2+])/[CH:4]=N/[S:3][CH2:2][CH3:1] → CB(N)[CH2:4]N=[S:3].[CH2:1]=[CH2:2] (loss of ethylene): broken C1–H5, C2–S3; formed C4–H5; barrier 59.5 ± 0.6 kcal/mol   ΔE = 44.0 ± 2.1 kcal/mol

C[B-](=[NH2+])/C=N/[S:3][CH2:2][CH3:1] → C[B-](=[NH2+])/C=N/[SH:3].[CH2:1]=[CH2:2] (loss of ethylene): broken C1–H4, C2–S3; formed S3–H4; barrier 65.2 ± 0.6 kcal/mol   ΔE = 29.1 ± 0.6 kcal/mol

C[B-](=[NH2+])/[CH:3]=[N:2]/SC[CH3:1] → CB(N)[CH:3]1[CH2:1]CS[NH:2]1 (rearrangement): broken C1–H4; formed C1–C3, N2–H4; barrier 94.4 ± 0.6 kcal/mol   ΔE = -4.9 ± 0.6 kcal/mol

C/C([CH2:3][NH:2][CH3:1])=[CH:4]\C(C)C → CC(=[CH2:3])[CH2:4]C(C)C.[CH2:1]=[NH:2] (fragmentation): broken C1–H5, N2–C3; formed C4–H5; barrier 55.2 ± 0.7 kcal/mol   ΔE = 15.1 ± 0.6 kcal/mol

NN[CH:1]([OH:2])[PH:3]C=[O:4] → C(=[PH:3])[OH:4].NN[CH:1]=[O:2] (fragmentation): broken C1–P3, O2–H5; formed O4–H5; barrier 17.9 ± 0.5 kcal/mol   ΔE = 2.5 ± 0.5 kcal/mol

N[NH:1][CH:2](PC=O)[OH:3] → N[NH2:1].O=CP[CH:2]=[O:3] (fragmentation): broken N1–C2, O3–H4; formed N1–H4; barrier 44.4 ± 0.5 kcal/mol   ΔE = 18.0 ± 0.5 kcal/mol

N[NH:1]C(O)P[CH:2]=[O:3] → N[N:1]1[C@H](O)P[C@@H:2]1[OH:3] (rearrangement): broken N1–H4; formed N1–C2, O3–H4; barrier 46.0 ± 0.6 kcal/mol   ΔE = 1.5 ± 0.5 kcal/mol

NN[CH:1]([OH:2])[PH:3]C=O → NN/[CH:1]=[P:3]/C=O.[OH2:2] (loss of water): broken C1–O2, P3–H4; formed O2–H4; barrier 47.5 ± 0.6 kcal/mol   ΔE = 1.8 ± 0.5 kcal/mol

NNC(O)[PH:1]C=[O:2] → NNC(O)/[P:1]=C/[OH:2] ([1,3] hydrogen shift): broken P1–H3; formed O2–H3; barrier 50.9 ± 0.5 kcal/mol   ΔE = 5.4 ± 0.5 kcal/mol